Calculated reactions, lowest barriers found (gas phase, no zero-point energy; relative to separate molecules; closed-shell steps only; ±0.4 kcal/mol)

{"reactant": "C=COC.CC(C)C1CO1", "reactions_kcal_mol": [{"product": "CO[C@H](C)C[C@@H](C)[C@@H]1CO1", "reaction_energy": -22.3, "barrier": 94.1, "type": "addition"}, {"product": "COCCC(C)(C)C1CO1", "reaction_energy": -19.3, "barrier": 96.6, "type": "addition"}]}